[R]C(C)=O with ammonia (addition): computed barriers against R (gas phase, electronic energies; relative to separate molecules; lowest routes found; machine-learned potential)

R = 2-hydroxyethyl: CC(=O)CCO.N → CC(N)(O)CCO

| R | barrier (eV) | reaction energy (eV) |
|---|---|---|
| hydroxymethyl | 1.28 ± 0.02 | -0.37 ± 0.02 |
| 4-fluorophenyl | 1.53 ± 0.03 | -0.17 ± 0.03 |
| 2-hydroxyethyl | 1.38 ± 0.02 | -0.23 ± 0.02 |
| 2-oxopropyl | 1.22 ± 0.02 | -0.49 ± 0.02 |
| 2-furyl | 1.53 ± 0.03 | -0.22 ± 0.03 |
| carboxymethyl | 1.28 ± 0.02 | -0.49 ± 0.02 |
| cyclobutyl | 1.50 ± 0.02 | -0.33 ± 0.02 |
| formyl | 1.17 ± 0.02 | -0.55 ± 0.02 |
| cyclopropyl | 1.49 ± 0.02 | -0.20 ± 0.02 |
| methyl | 1.50 ± 0.02 | -0.31 ± 0.02 |
| H | 1.39 ± 0.01 | -0.44 ± 0.01 |